Calculated relative energies of isomers, kcal/mol (gas phase, electronic energies; best shapes found)

isomer,energy
C[C@H]1CO[C@@H](Cl)C1,0.0
CC(CCl)CC=O,1.0 ± 0.5
C[C@H]1COC[C@H]1Cl,5.0 ± 0.5
C=C(C)CC(O)Cl,8.1 ± 0.5
CC(/C=C\Cl)CO,14.6 ± 0.5
CC(/C=C/Cl)CO,15.3 ± 0.5
C=COCC(C)Cl,17.1 ± 0.5

---

isomer,energy
CCN1CCCC1C#N,0.0
CC/N=C/CCCC#N,2.6 ± 0.6
CC/N=C/CCC=C=N,31.6 ± 0.6
CCN/C=C\CC=C=N,35.1 ± 0.6
CC[NH+]1[CH-]CC=CC1=N,67.3 ± 0.6

---

isomer,energy
CC1(F)[SiH2]S1,0.0
C[SiH2]C(F)=S,3.0 ± 0.4
C/[SiH]=C(/F)S,30.9 ± 0.4
C/[SiH]=C(\F)S,30.9 ± 0.4

---

isomer,energy
C=C1CN[C@H](S)[C@@H](CN)C1,0.0
C=C(CCCN)CNC=S,2.6 ± 0.7
C=C(C)CC(CN)C(=N)S,4.3 ± 0.7
C=C1C[NH2+][C@H]([S-])[C@@H](CN)C1,11.5 ± 0.7
N[C@H]1C[C@@H]2CN[C@H](S)[C@@H]1C2,72.4 ± 0.7